Calculated relative energies of isomers, kcal/mol (electronic energies, gas phase; best shapes found)

isomer,energy
CC1CNNC1=O,0.0
CC(=C=O)CNN,34.0 ± 0.5
CC1=C(O)N(N)C1,43.7 ± 0.5
C/C(=C\[O-])C[NH+]=N,61.5 ± 2.1

---

isomer,energy
C=C(C=C=N)C(=O)F,0.0
C=C(C#CN)C(=O)F,13.5 ± 0.6
CC(=C=C=N)C(=O)F,14.5 ± 0.6
N=CC1=C(C(=O)F)C1,29.4 ± 0.6
NC#CC1=C(F)OC1,51.4 ± 0.6
C=C1C(=C=N)C1(O)F,54.6 ± 0.6

---

isomer,energy
O=C1CC=CO1,0.0
Oc1ccco1,10.2 ± 0.2
O=C=CCC=O,21.2 ± 0.3
O=C/C=C\C=O,22.3 ± 0.3
O=CC1CC1=O,39.6 ± 0.3

---

isomer,energy
CC1(c2ccncc2)OCCO1,0.0
CC(=O)[C@]12C=CN=C[C@H]1CCO2,16.4 ± 0.8
C=C(OCCO)c1ccncc1,16.9 ± 0.8